Loss of hydrogen bromide: 10 computed examples (gas phase, no zero-point energy; products apart; closed-shell steps only)

(reaction energy, barrier; eV)
CC1=C(F)C(O)(Br)C1>>Br.CC1=C(F)C(=O)C1  0.27 ± 0.02  1.15 ± 0.02
C=C=C(N(C)Br)N(C)CCl>>Br.C#C/C(=N\C)N(C)CCl  -0.44 ± 0.03  1.28 ± 0.09
CC[C@@]1(Br)N[C@@]1(C)Br>>Br.CCC1=NC1(C)Br  0.89 ± 0.03  1.66 ± 0.03
CC[C@@]1(Br)N[C@@]1(C)Br>>Br.CCC1(Br)N=C1C  0.87 ± 0.03  1.69 ± 0.02
CC1(Br)N=CCOC1(N)N>>Br.C=C1N=CCOC1(N)N  0.81 ± 0.03  1.77 ± 0.03
OC#C/N=C\Br>>Br.[C-]#[N+]C#CO  1.04 ± 0.02  1.77 ± 0.02
CP/C(Br)=C/CO>>Br.CP=C=CCO  1.16 ± 0.02  2.10 ± 0.02
BrC1=CCC[SiH2]S1>>Br.C1#CS[SiH2]CC1  2.35 ± 0.02  3.09 ± 0.02
O=C1CNC(Br)=N1>>Br.O=C1CN=C=N1  3.23 ± 0.02  3.36 ± 0.02
CC(O)OCBr>>Br.OC1CCO1  1.07 ± 0.02  3.47 ± 0.02